Loss of acetaldehyde, calculated (gas phase, electronic energies; products apart; closed-shell steps only)

(reaction energy, barrier; kcal/mol)
C[C@H](O)N(C)[C@@H](Br)OF | CC=O.CNC(Br)OF | 15 ± 1 | 51 ± 1
C=C[C@H](CC)N[C@@H](C)O | C=CC(N)CC.CC=O | 13 ± 1 | 42 ± 1
C=CO[C@H](C)[C@@H](C)Br | C=CC(C)Br.CC=O | 9 ± 1 | 48 ± 1
C#CN(CCl)OCC | C=C=NCCl.CC=O | -44 ± 1 | 30 ± 1
CC/C(O)=N\NC(C)=O | C/C=C(\O)N=N.CC=O | 43 ± 1 | 75 ± 1
C=CO[C@H](C)[C@@H](C)Br | C/C=C(\C)Br.CC=O | 8 ± 1 | 50 ± 1
COC[C@](C)(OC)[C@@H](C)O | CC=O.COCC(C)OC | 15 ± 1 | 93 ± 1
CC(=O)O/C=C\C=N\C1CCC1 | CC=O.O=CC=C=NC1CCC1 | 33 ± 1 | 61 ± 1
CCOC(C)COP | CC=O.CCCOP | 5 ± 1 | 91 ± 2
C=C=C(C)[C@H](C)[C@@H](C)O | C=C/C(C)=C/C.CC=O | 1 ± 1 | 42 ± 1
C#CC(=C)C(C)OCC | C#C/C(C)=C\C.CC=O | 3 ± 1 | 45 ± 1
C=CO[C@]1(C)C[C@@H]1O | C=C1CC1O.CC=O | 19 ± 1 | 54 ± 1